[R]C1CC(=O)NC1=O: calculated barriers for 39 substituents R (electronic energies, gas phase; closed-shell steps only; lowest routes found; machine-learned potential)

R = cyclopropyl: O=C1CC(C2CC2)C(=O)N1 → O=C=NC(=O)CCC1CC1

R,barrier / kJ/mol,reaction energy / kJ/mol
difluoromethyl,466 ± 3,74 ± 3
2-hydroxyethyl,456 ± 3,87 ± 3
dimethylphosphino,448 ± 3,86 ± 3
carboxymethyl,460 ± 3,83 ± 3
acetoxy,461 ± 3,69 ± 3
aminomethyl,450 ± 3,86 ± 3
cyclobutyl,454 ± 3,81 ± 3
4-pyridyl,455 ± 4,69 ± 4
oxiranyl,459 ± 3,77 ± 3
fluoromethyl,461 ± 3,75 ± 3
2-furyl,451 ± 4,71 ± 4
cyano,458 ± 3,55 ± 3
trimethylsilyl,442 ± 3,92 ± 3
methoxymethyl,466 ± 3,86 ± 3
dimethylamino,456 ± 3,76 ± 3
2-thienyl,448 ± 4,70 ± 4
chloromethyl,460 ± 3,74 ± 3
hydroxymethyl,451 ± 3,84 ± 3
trifluoromethyl,465 ± 3,58 ± 3
cyanomethyl,462 ± 3,70 ± 3
methyl,455 ± 2,81 ± 2
amino,445 ± 2,75 ± 2
dihydroxyboryl,459 ± 3,115 ± 3
isopropyl,454 ± 3,83 ± 3
hydroxy,457 ± 2,71 ± 2
cyclopropyl,452 ± 3,77 ± 3
vinyl,452 ± 3,76 ± 3
4-cyanophenyl,452 ± 4,70 ± 4
allyl,451 ± 3,82 ± 3
trifluoromethoxy,471 ± 4,58 ± 4
formyl,455 ± 3,69 ± 3
silyl,451 ± 2,80 ± 2
propynyl,450 ± 3,67 ± 3
4-(trifluoromethyl)phenyl,451 ± 5,70 ± 5
bromo,459 ± 2,63 ± 2
4-methoxyphenyl,448 ± 4,74 ± 4
ethyl,454 ± 3,81 ± 3
4-chlorophenyl,454 ± 4,71 ± 4
methoxycarbonyl,451 ± 3,64 ± 3